Calculated reaction path (electronic energies, gas phase; from a machine-learned potential, ±3 kJ/mol)

C/C=C(/OCC)C(C)Br → Br.C=C/C(=C/C)OCC (loss of hydrogen bromide)

22
reactant, positions in Å
C 1.1 2.7 0.3
C 0.9 1.3 -0.3
C -0.0 0.4 0.2
O -0.2 -0.8 -0.4
C 0.6 -1.2 -1.5
C 0.1 -2.6 -1.9
C -0.9 0.7 1.3
C -1.2 -0.5 2.2
Br -2.7 1.2 0.5
H 1.7 3.3 -0.3
H 0.1 3.2 0.4
H 1.5 2.6 1.3
H 1.6 1.0 -1.1
H 1.6 -1.2 -1.2
H 0.4 -0.5 -2.3
H 0.2 -3.3 -1.1
H 0.7 -2.9 -2.8
H -0.9 -2.5 -2.2
H -0.6 1.5 1.8
H -1.6 -1.4 1.6
H -1.9 -0.3 3.0
H -0.2 -0.8 2.6

22
transition state, 166 kJ/mol above the reactant
C 0.8 2.6 0.3
C 0.9 1.3 -0.2
C 0.2 0.2 0.4
O 0.2 -1.0 -0.2
C 0.7 -1.2 -1.5
C 0.6 -2.6 -1.9
C -0.5 0.4 1.5
C -1.4 -0.6 2.1
Br -2.3 2.8 0.7
H 1.3 3.4 -0.3
H -0.5 2.8 0.2
H 0.9 2.8 1.3
H 1.2 1.2 -1.3
H 1.8 -0.9 -1.5
H 0.3 -0.5 -2.2
H 1.0 -3.3 -1.2
H 1.0 -2.8 -2.9
H -0.5 -2.9 -2.0
H -0.4 1.3 2.1
H -1.7 -1.4 1.3
H -2.3 -0.1 2.5
H -1.0 -1.2 2.9

22
product, 82 kJ/mol relative to the reactant
C 0.8 2.5 -0.3
C 0.1 1.4 -0.7
C -0.2 0.2 0.2
O -0.2 -1.0 -0.5
C 1.0 -1.3 -1.1
C 0.8 -2.7 -1.8
C -0.6 0.4 1.4
C -0.9 -0.8 2.3
Br -2.6 3.8 0.9
H 0.9 3.3 -1.0
H -1.5 3.1 0.3
H 1.2 2.6 0.7
H -0.2 1.3 -1.7
H 1.8 -1.4 -0.4
H 1.2 -0.6 -1.9
H 0.6 -3.4 -1.0
H 1.7 -3.0 -2.3
H -0.0 -2.6 -2.5
H -0.6 1.4 1.8
H -0.7 -1.7 1.8
H -1.9 -0.8 2.6
H -0.3 -0.7 3.3

Changing bonds at start, saddle and product (Å; atoms numbered as listed): C1–H11 1.09, 1.26, 2.43; C7–Br9 1.98, 3.10, 4.04; Br9–H11 3.39, 1.84, 1.42